Calculated reactions, lowest barriers found (gas phase, electronic energies; reactants and products apart; closed-shell steps only)

Start: C#[N+][O-].CS(=O)CC=O
  CS(=O)CC1OC=NO1   ΔE -36.3 ± 0.7 kcal/mol, barrier 14.9 ± 0.6 kcal/mol
  C#N.CS(=O)(=O)CC=O   ΔE -63.8 ± 0.6 kcal/mol, barrier 44.0 ± 0.6 kcal/mol
  C#N.O=CCS(=O)CO   ΔE -47.7 ± 0.6 kcal/mol, barrier 64.3 ± 0.7 kcal/mol

---

Start: C=COC.CC(=O)C1CCC1
  C=C(OC(C)OC)C1CCC1   ΔE -8.7 ± 0.4 kcal/mol, barrier 39.9 ± 0.5 kcal/mol
  COC(C)OC(C)=C1CCC1   ΔE -5.5 ± 0.4 kcal/mol, barrier 41.2 ± 0.4 kcal/mol
  C=C(OCCOC)C1CCC1   ΔE +0.4 ± 0.5 kcal/mol, barrier 53.3 ± 0.5 kcal/mol
  CO[C@H](C)[C@@H]1C[C@H](C(C)=O)C1   ΔE -24.0 ± 0.4 kcal/mol, barrier 89.6 ± 0.5 kcal/mol
  CO[C@H](C)[C@@H]1CC[C@@H]1C(C)=O   ΔE -24.8 ± 0.4 kcal/mol, barrier 92.7 ± 0.4 kcal/mol

---

Start: C/C=C/c1ccc(C(F)(F)F)cc1
  C[C@H]1C=C2C=CC(C(F)(F)F)=C[C@@H]21   ΔE +43.8 ± 0.9 kcal/mol, barrier 59.7 ± 0.9 kcal/mol

---

Start: C=CCCc1ccccc1
  C=CCC1C=CC=CC1=C   ΔE +30.6 ± 0.4 kcal/mol, barrier 49.2 ± 0.4 kcal/mol
  C1=CC2=CCCCC2C=C1   ΔE +7.8 ± 0.4 kcal/mol, barrier 71.5 ± 0.4 kcal/mol
  C1=C[C@H]2C[C@@H]3CCC2=C[C@H]13   ΔE +59.1 ± 0.4 kcal/mol, barrier 74.5 ± 0.4 kcal/mol
  CC1CCc2ccccc21   ΔE -20.5 ± 0.4 kcal/mol, barrier 80.4 ± 2.0 kcal/mol
  C=C1CCC2=CCC=CC12   ΔE +18.4 ± 0.4 kcal/mol, barrier 88.2 ± 0.5 kcal/mol
  C1=CC2C=CCC(=C2)CC1   ΔE +46.5 ± 0.5 kcal/mol, barrier 96.3 ± 0.4 kcal/mol
  C=C1CCC2=CC1C=CC2   ΔE +63.1 ± 0.5 kcal/mol, barrier 104.5 ± 0.4 kcal/mol

---

Start: CN([C@](C)(F)Cl)[C@]1(C)CCO1
  C=C(F)N(C)C1(C)CCO1.Cl   ΔE +18.9 ± 0.8 kcal/mol, barrier 24.7 ± 0.8 kcal/mol
  C=C(C)N(C)C(C)(F)Cl.C=O   ΔE +13.7 ± 0.8 kcal/mol, barrier 42.5 ± 0.8 kcal/mol
  C=C.CC(=O)N(C)C(C)(F)Cl   ΔE -5.9 ± 0.8 kcal/mol, barrier 58.3 ± 0.8 kcal/mol
  C=C(CCO)N(C)C(C)(F)Cl   ΔE -4.1 ± 0.8 kcal/mol, barrier 69.5 ± 0.8 kcal/mol

---

Start: N=C1CCSN=CC1(N)F
  F.N=C1C=NSCCC1=N   ΔE +10.4 ± 0.7 kcal/mol, barrier 39.2 ± 0.7 kcal/mol
  C=CC(=N)C(N)(F)/C=[NH+]/[S-]   ΔE +20.5 ± 0.7 kcal/mol, barrier 68.2 ± 0.7 kcal/mol
  N#CCCS/N=C\C(N)F   ΔE -1.4 ± 0.7 kcal/mol, barrier 102.6 ± 0.8 kcal/mol

---

Start: OCCC(CS)O[SiH3]
  CCC(CS)O[SiH2]O   ΔE -48.0 ± 0.6 kcal/mol, barrier 68.4 ± 0.6 kcal/mol
  C=CC(CS)O[SiH3].O   ΔE +13.2 ± 0.6 kcal/mol, barrier 70.4 ± 0.6 kcal/mol
  OCC/C=C/S.O[SiH3]   ΔE +15.1 ± 0.6 kcal/mol, barrier 71.2 ± 0.6 kcal/mol
  O=C(CS)CCO.[SiH4]   ΔE +36.8 ± 0.6 kcal/mol, barrier 76.1 ± 0.6 kcal/mol
  C=C(CCO)O[SiH3].S   ΔE +16.6 ± 0.6 kcal/mol, barrier 79.6 ± 0.6 kcal/mol
  C=S.OCCCO[SiH3]   ΔE +29.2 ± 0.6 kcal/mol, barrier 83.8 ± 0.6 kcal/mol
  C=CCCO.[SiH3]OS   ΔE +37.4 ± 0.6 kcal/mol, barrier 87.6 ± 0.6 kcal/mol
  OCCCC(S)O[SiH3]   ΔE +1.0 ± 0.6 kcal/mol, barrier 89.9 ± 0.6 kcal/mol

---

Start: CN(C)C/C=C/S(C)=O
  [CH2-][S+](O)/C=C/CN(C)C   ΔE +30.0 ± 0.6 kcal/mol, barrier 50.3 ± 0.6 kcal/mol
  CN(C)C/C=[C-]/[S+](C)O   ΔE +38.8 ± 0.6 kcal/mol, barrier 52.2 ± 0.6 kcal/mol
  CN(C)[CH-]/C=C/[S+](C)O   ΔE +19.8 ± 0.6 kcal/mol, barrier 61.1 ± 0.6 kcal/mol
  CSO/C=C/CN(C)C   ΔE +3.7 ± 0.6 kcal/mol, barrier 62.8 ± 0.6 kcal/mol